Computed reactions and their energies (electronic energies, gas phase; relative to separate molecules; ±0.6 kcal/mol)

{"reactant": "C=CC(=C)C.C=NC", "reactions_kcal_mol": [{"product": "CC1=CCN(C)CC1", "reaction_energy": -35, "type": "[4+2] cycloaddition"}, {"product": "CC1=CCCN(C)C1", "reaction_energy": -35, "type": "[4+2] cycloaddition"}, {"product": "C=NCCCC(=C)C", "reaction_energy": -21, "type": "addition"}, {"product": "C=CC(C)CCN=C", "reaction_energy": -20, "type": "addition"}, {"product": "C=NCC(C)C(=C)C", "reaction_energy": -22, "type": "addition"}, {"product": "C=CC(C)(C)CN=C", "reaction_energy": -21, "type": "addition"}]}

{"reactant": "C=CC(=C)C.C=NCC=O", "reactions_kcal_mol": [{"product": "C=CC(C)(C)C/N=C/C=O", "reaction_energy": -25, "type": "addition"}, {"product": "C=C(C)C(C)C/N=C/C=O", "reaction_energy": -26, "type": "addition"}, {"product": "C=CC(C)(CC=O)CN=C", "reaction_energy": -21}]}

{"reactant": "C/N=C/C(C)=O.C=CC(=C)C", "reactions_kcal_mol": [{"product": "C/N=C/C1(C)CC=C(C)CO1", "reaction_energy": -21, "type": "[4+2] cycloaddition"}]}

{"reactant": "C/N=C/OC(C)=O.C=CC(=C)C", "reactions_kcal_mol": [{"product": "C/N=C/OC1(C)CC(C)=CCO1", "reaction_energy": -13, "type": "[4+2] cycloaddition"}]}